Computed reactions and their energies (electronic energies, gas phase; relative to separate molecules; products apart, ions in contact; from a machine-learned potential, ±0.6 kcal/mol)

**C=C1SC1SC.CN/C=C/CS**
- CN[C@H](/C=C/S)C[C@H]1S[C@H]1SC: energy change -28 kcal/mol  (addition)
- CN[C@H](/C=C\S)C[C@@H]1S[C@@H]1SC: energy change -28 kcal/mol  (addition)

**CSC(C#N)/C=C/[O-]**
- CS/C=C/C=O.[C-]#N: energy change 6 kcal/mol  (dissociation)

**FC1CC12OCO2**
- C=O.O=C1CC1F: energy change 8 kcal/mol  (retro-[2+2] cycloaddition)
- C=C1OCOC1F: energy change -43 kcal/mol
- CC(F)=C1OCO1: energy change -16 kcal/mol
- C1=CC12OCO2.F: energy change 19 kcal/mol  (loss of hydrogen fluoride)

**C=CC1(C)[SiH2]CC1(C)C**
- C=C(C)C[SiH2]/C(C)=C\C: energy change -5 kcal/mol
- C=C(C)C[SiH2]/C(C)=C/C: energy change -5 kcal/mol
- C=CC(=C)C(C)(C)C[SiH3]: energy change 6 kcal/mol

**CC1=C(Cl)[C@H](S)[C@@H](N)C1**
- CC1=CC(N)C=C1Cl.S: energy change 21 kcal/mol  (loss of hydrogen sulfide)
- C[C@@H]1C[C@H](N)[C@H]2S[C@@]12Cl: energy change 1 kcal/mol
- CC1=C(Cl)C(S)=CC1.N: energy change 11 kcal/mol  (loss of ammonia)
- C=C1CC(N)C=C1Cl.S: energy change 21 kcal/mol  (loss of hydrogen sulfide)
- C[C@H]1C[C@@H]2N[C@@]1(Cl)[C@@H]2S: energy change 19 kcal/mol
- C/C(CC=N)=C(\Cl)CS: energy change 16 kcal/mol

**C/N=C(/O)ON.FCC12C[PH]1=N2**
- C=N[C@](O)(ON)[C@]1(CF)CPN1: energy change -18 kcal/mol
- C/N=C(/O)ONC1(CF)CPN1: energy change -23 kcal/mol

**C[C@H]1CCC[C@H](N)[C@]1(F)Cl**
- CC1=C(F)C(N)CCC1.Cl: energy change 20 kcal/mol  (loss of hydrogen chloride)
- CC1CCCC(N)=C1Cl.F: energy change 10 kcal/mol  (loss of hydrogen fluoride)
- C[C@H]1CCC[C@@H](F)[C@@]1(N)Cl: energy change -3 kcal/mol
- CCC[C@H](C)[C@@](F)(Cl)C=N: energy change 23 kcal/mol
- C=CCCC[C@H](N)[C@H](F)Cl: energy change 29 kcal/mol

**NCNC(=O)O**
- C=N.N=C(O)O: energy change 39 kcal/mol
- NCN.O=C=O: energy change 6 kcal/mol  (loss of carbon dioxide)
- NCN=C(O)O: energy change 20 kcal/mol
- N=C(O)OCN: energy change 19 kcal/mol  ([1,3] shift of a group)
- NCN=C=O.O: energy change 24 kcal/mol  (loss of water)
- OC1(O)NCN1: energy change 37 kcal/mol

**C[C@H]1C=NC(=O)[C@H]1C(=O)O**
- CC1C=NC(O)=C1.O=C=O: energy change 5 kcal/mol  (loss of carbon dioxide)
- C[C@@H]1C=C(O)O[C@H]1N=C=O: energy change 19 kcal/mol  ([3,3] sigmatropic shift)
- C[C@@H]1[C@H]2C(=O)N[C@@H]1OC2=O: energy change -5 kcal/mol
- C/C(=C\C(=O)O)CN=C=O: energy change 4 kcal/mol
- C=C/C=N\C(=O)C=C(O)O: energy change 23 kcal/mol
- CC1C=NC(=O)C1=C=O.O: energy change 31 kcal/mol  (loss of water)

**NC1(F)CC[SiH2]C1=O**
- F.N=C1CC[SiH2]C1=O: energy change 16 kcal/mol  (loss of hydrogen fluoride)
- F.[NH2+]=C1CC[SiH]=C1[O-]: energy change 36 kcal/mol  (loss of hydrogen fluoride)
- N/C(F)=C/C[SiH2]C=O: energy change 23 kcal/mol
- N=C(F)CC[SiH2]C=O: energy change 12 kcal/mol
- NC1(F)CC[SiH]=C1O: energy change 27 kcal/mol  ([1,3] hydrogen shift)
- CC[SiH2]C(=O)C(=N)F: energy change 12 kcal/mol

**O=C(O)CN(C(=O)O)C(F)(F)F**
- O=C1OC(O)(O)CN1C(F)(F)F: energy change 8 kcal/mol
- O=C(O)CNC(F)(F)F.O=C=O: energy change -7 kcal/mol  (loss of carbon dioxide)
- O=C1CN(C(F)(F)F)C(O)(O)O1: energy change 13 kcal/mol
- O.O=C1CN(C(F)(F)F)C(=O)O1: energy change 13 kcal/mol  (loss of water)
- O=C(O)N(C=C(O)O)C(F)(F)F: energy change 26 kcal/mol  ([1,3] hydrogen shift)
- O=C(O)CN=C(F)F.O=C(O)F: energy change 26 kcal/mol
- CN(C(=O)O)C(F)(F)F.O=C=O: energy change -8 kcal/mol  (loss of carbon dioxide)
- O=C(O)C/N=C(\O)OC(F)(F)F: energy change 20 kcal/mol  ([1,3] shift of a group)

**O=C=C1C(Cl)N1O**
- O=C=CC(Cl)N=O: energy change -23 kcal/mol
- O=C(O)C1=NC1Cl: energy change -62 kcal/mol  ([1,3] shift of a group)
- O=C=C/C(Cl)=N/O: energy change -43 kcal/mol
- O=CC1=[N+]([O-])C1Cl: energy change 3 kcal/mol  ([1,4] hydrogen shift)
- O=NC(Cl)C#CO: energy change 10 kcal/mol
- O=C(Cl)C1=CN1O: energy change 4 kcal/mol  ([1,3] shift of a group)